Lowest calculated barriers found (electronic energies, gas phase; products apart; from a machine-learned potential)

product, reaction energy, barrier (kcal/mol)

**[N-]=[N+]=NC/C=C\CC(F)(F)F**
C=CC(CC(F)(F)F)N=[N+]=[N-]	-1 ± 1	27 ± 1  ([3,3] sigmatropic shift)
C=N/C=C\CC(F)(F)F.N#N	-50 ± 1	39 ± 2  (loss of nitrogen)
N#N.N=C/C=C\CC(F)(F)F	-54 ± 1	41 ± 2  (loss of nitrogen)
N=N/N=C/C=C\CC(F)(F)F	7 ± 1	57 ± 1  ([1,4] hydrogen shift)

* * *

**COP(=O)(C/C=C/CCO)OC**
C=CCCP(=O)(OC)OC.C=O	21 ± 1	47 ± 1  (loss of formaldehyde)
COP(O)(=C/C=C/CCO)OC	38 ± 1	69 ± 1  ([1,3] hydrogen shift)
COP(=O)(CCC1CCO1)OC	8 ± 1	75 ± 1
COP(=O)(CC1CCCO1)OC	-10 ± 1	77 ± 1
COP(=O)(OC)[C@H]1C[C@H]1CCO	8 ± 1	103 ± 1

* * *

**CCC/C=C\COS(C)(=O)=O**
C=CC(CCC)OS(C)(=O)=O	-1 ± 1	35 ± 1  ([3,3] sigmatropic shift)
C=C.C=CCCOS(C)(=O)=O	26 ± 1	60 ± 1  (loss of ethylene)

* * *

**NC/C=C/CON=O**
N=O.NC/C=C/C=O	8 ± 2	40 ± 1
C=CC(CN)ON=O	-1 ± 1	44 ± 1  ([3,3] sigmatropic shift)
NCC(CC=O)N=O	-17 ± 1	54 ± 2
O=NNC/C=C/CO	-10 ± 1	62 ± 1
NC/C(=C/CO)N=O	-9 ± 1	64 ± 1
C=CCON=O.C=N	23 ± 1	108 ± 1